Loss of methane, calculated barrier and reaction energy (gas phase, electronic energies; products apart; closed-shell steps only)

barrier, reaction energy in kcal/mol
CC/C(C)=C(\NP[SiH3])C(F)Cl | C.C=C(C)/C(=N/P[SiH3])C(F)Cl | 68 ± 1 | 16 ± 1
CC[Si@@H](C)[C@@](C)(O)S | C.CC[SiH](C)C(O)=S | 80 ± 2 | 5 ± 1
CC1C(N)=CNC1(C)C | C.CC1=NC=C(N)C1C | 80 ± 2 | 9 ± 1
CNCN1[C@@H](Cl)C[C@]1(C)O | C.CNCN1C(=O)CC1Cl | 84 ± 1 | -3 ± 1
CS[C@@H](C)[C@@](C)(O)P | C.CSC(C)C(=O)P | 91 ± 1 | 6 ± 1
C#C[C@@H](C)C[C@@H](C)C[C@@H](C)O | C.C#C[C@@H](C)C[C@@H](C)CC=O | 94 ± 1 | 11 ± 1